Isomers by computed energy, kcal/mol (electronic energies, gas phase; best shapes found; from a machine-learned potential, ±0.6 kcal/mol)

CCC(=N)OCCC(C)N  0
CCC(=N)CC(N)CCO  7
C/C=C(/N)OCCC(C)N  14

C/C=C(/C)C(F)(F)Br  0
C/C(Br)=C(/F)C(C)F  6
C/C(=C(/F)Br)C(C)F  6
C/C(CCF)=C(/F)Br  8
C[C@]1([C@H](F)Br)C[C@H]1F  13

C/C(=C\Cl)C(=S)CN  0
C/C(=C/CN)C(=S)Cl  2
CC(=C=S)C(Cl)CN  4

O=CC1C=CNC=C1  0
O=C[C@H]1[C@@H]2C=NC[C@H]12  9
O=C[C@H]1[C@H]2C=NC[C@@H]12  11
[O-]/C=C1/C=C[NH+]=CC1  14
OC1C2C=CN1C=C2  32
[O-]C=C1C=C[NH2+]C=C1  33

C=C1[C@H](O)[C@@H](C)C[C@H]1C  0
CC(C)=C1CCCC1O  0
C=C1[C@H](C)CO[C@H]1CC  8
C=C(C)C(=C)C(O)CC  15
CCC(O)C1=C(C)CC1  22

FC(F)C1C=CNC=C1  0
FC(F)[C@H]1[C@@H]2C=NC[C@@H]21  13
FC(F)[C@H]1[C@H]2C=NC[C@H]21  13
FC(F)C1=C[CH-][NH+]=CC1  24
FC(F)[C-]1C=C[NH2+]C=C1  45